Calculated reactions, lowest barriers found (gas phase, no zero-point energy; reactants and products apart; closed-shell steps only; from a machine-learned potential)

From C=COC.CN(C)/C=C/C1CO1
→ CO[C@H](C)[C@H](/C=C1/CO1)N(C)C: activation energy 50.8 ± 0.9 kcal/mol; ΔE = -8.4 ± 0.8 kcal/mol
→ COCCC(/C=C1\CO1)N(C)C: activation energy 53.8 ± 0.8 kcal/mol; ΔE = -5.8 ± 0.9 kcal/mol
From CC(C)N1OCCC2=C1C2
→ C=C1[C]N(C(C)C)OCC1: activation energy 10.9 ± 0.7 kcal/mol; ΔE = -22.6 ± 0.7 kcal/mol
→ C=C1C/C1=N\C(C)C.C=O: activation energy 17.3 ± 0.8 kcal/mol; ΔE = -18.1 ± 0.7 kcal/mol
From CC#C/C=C/N(C)C.c1c[nH]cn1
→ CC#C[C@H]1[C@H](N(C)C)[C@@H]2C=N[C@H]1N2: activation energy 33.6 ± 0.9 kcal/mol; ΔE = 2.0 ± 0.9 kcal/mol
→ CC1=C=C[C@H](N(C)C)[C@@H]2N=CN[C@H]12: activation energy 36.0 ± 1.0 kcal/mol; ΔE = 10.4 ± 0.9 kcal/mol
From CCOC1CN1
→ CCOCC=N: activation energy 61.6 ± 2.0 kcal/mol; ΔE = -13.0 ± 0.4 kcal/mol
→ CCO/C=N/C: activation energy 63.0 ± 0.4 kcal/mol; ΔE = -21.4 ± 0.4 kcal/mol
→ C1=NC1.CCO: activation energy 65.2 ± 0.5 kcal/mol; ΔE = 27.0 ± 0.4 kcal/mol
→ C=C.OC1CN1: activation energy 71.7 ± 0.4 kcal/mol; ΔE = 18.2 ± 0.4 kcal/mol
From C[Si](C)(C)C=C=O.c1c[nH]cn1
→ C[Si](C)(C)[C@H]1C(=O)[C@H]2N=C[C@@H]1N2: activation energy 40.7 ± 0.8 kcal/mol; ΔE = 2.3 ± 0.8 kcal/mol
→ C[Si](C)(C)CC(=O)n1ccnc1: activation energy 44.0 ± 0.8 kcal/mol; ΔE = -26.0 ± 0.8 kcal/mol
→ C[Si](C)(C=C=O)CC1C=NCN1: activation energy 68.5 ± 0.8 kcal/mol; ΔE = 5.7 ± 0.8 kcal/mol
From C=CCC(=C)C.N=CC/C=C/O
→ C=C(C)C[C@H](C)[C@H](C=O)CC=N: activation energy 28.9 ± 0.8 kcal/mol; ΔE = -31.8 ± 0.8 kcal/mol
From CCC(Cl)OC(C)=C=S
→ CC/C(Cl)=[O+]/C(C)=C/[S-]: activation energy 37.8 ± 2.1 kcal/mol; ΔE = 28.1 ± 2.1 kcal/mol
→ C/C=C\OC(C)=C=S.Cl: activation energy 42.1 ± 0.6 kcal/mol; ΔE = 20.7 ± 0.6 kcal/mol
→ C/C=C/OC(C)=C=S.Cl: activation energy 46.2 ± 0.6 kcal/mol; ΔE = 21.2 ± 0.6 kcal/mol
→ CC#CS.CCC(=O)Cl: activation energy 46.4 ± 0.6 kcal/mol; ΔE = 5.2 ± 0.6 kcal/mol
→ C[C@]12O[C@@H](Cl)CC[C@H]1S2: activation energy 49.3 ± 0.7 kcal/mol; ΔE = -24.7 ± 0.6 kcal/mol
→ C/C=C/Cl.CC(=O)C=S: activation energy 49.5 ± 0.6 kcal/mol; ΔE = 2.7 ± 0.6 kcal/mol
→ C[C@]12O[C@H](Cl)CC[C@H]1S2: activation energy 52.4 ± 0.6 kcal/mol; ΔE = -29.1 ± 0.6 kcal/mol
→ CC(Cl)=C=S.CCC=O: activation energy 69.2 ± 2.1 kcal/mol; ΔE = 9.0 ± 0.6 kcal/mol
From FB(F)F.O=C=CCO
→ C=CC(=[OH+])O[B-](F)(F)F: activation energy 30.8 ± 0.6 kcal/mol; ΔE = -40.2 ± 0.6 kcal/mol
→ F[B-](F)(F)OC1=[O+]CC1: activation energy 63.2 ± 0.6 kcal/mol; ΔE = -23.3 ± 0.6 kcal/mol